Calculated barriers (gas phase, no zero-point energy; machine-learned potential, ±3 kJ/mol)

CC(C=S)/N=C(\F)SO
  CC1=NC(F)(SO)SC1   Ea = 160 kJ/mol
  CC1=CSC(F)(SO)N1   Ea = 214 kJ/mol
  CC(=C\S)/N=C(\F)SO   Ea = 250 kJ/mol
  C[C@H]1C(=S)N1[C@@H](F)SO   Ea = 299 kJ/mol